[1,5] hydrogen shift, calculated barrier and reaction energy (gas phase, no zero-point energy; closed-shell steps only; machine-learned potential)

(barrier, reaction energy; kcal/mol)
- CNN/C(O)=C/C1=CS1 → CNNC(=O)/C=C1\CS1: 8 ± 1, -42 ± 1
- CC(=C=N)N=O → C/C(C#N)=N/O: 11 ± 1, -34 ± 1
- C#CC=C=C(F)/C=C(/C)O → C#C/C=C/C(F)=C\C(C)=O: 13 ± 1, -27 ± 1
- CCC1=C(C=S)N1 → CCC1=NC/1=C\S: 18 ± 1, -18 ± 1
- CSC[BH-](C)/[S+]=C(/O)C#N → CSCB(C)SC(O)=C=N: 34 ± 1, -7 ± 1
- CCC1N=CC=C1C → CCc1[nH]ccc1C: 35 ± 1, -12 ± 1
- C=C/C(C(N)=O)=C(/C)Cl → C=C/C(C(=C)Cl)=C(\N)O: 35 ± 1, +20 ± 1
- C[Si](C)(C=C=CN)CO → C[Si](C)(/C=C/C=[NH2+])C[O-]: 38 ± 1, +25 ± 2
- CO/C(CS)=C(/Cl)C=O → COC(=C\S)/C(Cl)=C\O: 57 ± 1, +3 ± 1
- C=C(SC)/C(=C\NC)OC → C/N=C/C(OC)=C(/C)SC: 58 ± 1, -6 ± 1
- CC=C=NC(=C=O)PBr → CC#C/N=C(\C=O)PBr: 59 ± 1, +13 ± 1
- C/C(=C/F)C1=C(O)C1 → C/C(CF)=C1C=C/1O: 62 ± 1, +6 ± 1
- N/C=C1\SC=C1Cl → N=CC1=C(Cl)CS1: 74 ± 1, -3 ± 1
- C/N=C(\C)C1=CCC1 → CN/C(C)=C1/C=CC1: 74 ± 1, +7 ± 1
- CC(=O)C1=CNC1 → C/C(O)=C1\C=NC1: 75 ± 1, +6 ± 1
- C=C1C=CC/C1=N/C → C/N=C1/C=CC=C1C: 77 ± 1, +1 ± 1
- C=C/C(C(N)=O)=C(/C)Cl → C=C(Cl)/C(=C/C)C(N)=O: 89 ± 1, +1 ± 1